Isomers, calculated energies in kJ/mol (electronic energies, gas phase; best shapes found; ±3 kJ/mol)

CC1=C(F)OCC[SiH]1C  0
C[Si@@H]1C=C[C@@H](F)OCC1  21
C[Si@H]1CCO[C@@]2(F)C[C@@H]12  54
C=C[Si@H](C)[C@@H]1C[C@@]1(O)F  94
C=[SiH][C@@H]1C[C@]1(F)OCC  246

C/C=[N+](/C)C(C)(C)C  0
C[N+](C)=CC(C)(C)C  6
C=[N+](C)CC(C)(C)C  20